Calculated relative energies of isomers, kcal/mol (gas phase, no zero-point energy; best shapes found)

| isomer | energy |
|---|---|
| C1=N[C@@H]2CO[C@@H](C2)O1 | 0.0 |
| O=CNC1C=COC1 | 0.0 |
| O=CCC1COC=N1 | 2.9 ± 0.6 |
| O=CC1CCOC=N1 | 4.0 ± 0.6 |
| N=COC1CC=CO1 | 11.8 ± 0.6 |
| O/C=N\C1C=COC1 | 16.4 ± 0.6 |
| C=COC/C=N\C=O | 28.2 ± 0.6 |

| isomer | energy |
|---|---|
| CC/C=C(\C=S)NCO | 0.0 |
| C=C/C(=C\SC)NCO | 5.5 ± 0.6 |
| C=C/C(CSC)=N\CO | 6.6 ± 0.6 |
| CSC1CC=C1NCO | 11.8 ± 0.6 |

| isomer | energy |
|---|---|
| C[C@@H](F)[C@@](C)(F)C(=O)N1CC1 | 0.0 |
| COCCN=C=C(F)C(C)F | 35.9 ± 0.8 |
| CO/C(=C(/F)C(C)F)N1CC1 | 36.8 ± 0.8 |

| isomer | energy |
|---|---|
| CC1(F)CCNCC1 | 0.0 |
| FCC1CCNCC1 | 7.5 ± 0.6 |
| C[C@@H]1NCC[C@@H]1CF | 10.9 ± 0.6 |
| C=NCCC(C)CF | 23.8 ± 0.6 |
| C=CC(CF)CCN | 25.4 ± 0.6 |
| FCC1[CH-]C[NH2+]CC1 | 75.1 ± 0.6 |

| isomer | energy |
|---|---|
| C[C@H]1C[C@@H](O)C[C@@H](O)C1 | 0.0 |
| CC(C)CC(O)CC=O | 11.0 ± 0.4 |
| C[C@@H](CC=O)C[C@@H](C)O | 13.0 ± 0.4 |

| isomer | energy |
|---|---|
| CP/C(F)=C(/C)C=O | 0.0 |
| CO/C=C\C(F)=P\C | 21.0 ± 0.6 |
| COC=C=C(F)PC | 37.7 ± 0.6 |

| isomer | energy |
|---|---|
| C/C(=C\CP(C)F)CN | 0.0 |
| CP1C[C@@H](F)[C@@]1(C)CN | 19.6 ± 0.7 |
| C=C(CN)C(F)CPC | 29.8 ± 0.7 |
| C=PC[C@@H](F)[C@@H](C)CN | 31.3 ± 0.7 |

| isomer | energy |
|---|---|
| NC1(CO)OC=NO1 | 0.0 |
| N=C(CO)OCN=O | 30.4 ± 0.6 |
| NC1(O/C=N/O)CO1 | 31.8 ± 0.6 |
| COC(=N)OCN=O | 32.5 ± 0.6 |
| NC1(OCN=O)CO1 | 48.5 ± 0.6 |

| isomer | energy |
|---|---|
| C/C(C1=CCC1)=C1/SSC1Br | 0.0 |
| C=CC(=C)C(C)C(=S)C(=S)Br | 0.0 |
| C[C@@H]1C2=CC[C@H]2S[C@@H]1C(=S)Br | 1.2 ± 0.8 |
| CC(C(=S)C(=S)Br)C1=CCC1 | 7.3 ± 0.8 |
| C/C=C1\CCC1SC(Br)=C=S | 11.8 ± 0.8 |
| C[C@@H]1C2=C(Br)S[C@@H]3CC[C@@]13S2 | 29.5 ± 0.8 |

| isomer | energy |
|---|---|
| COc1c(Br)oc(C)c1C | 0.0 |
| C=C(Br)OC(C)C(C)=C=O | 12.0 ± 0.7 |
| CC1=C2OC[C@@]2(Br)O[C@@H]1C | 29.0 ± 0.7 |
| C[C@H]1OC2=C(OC2)[C@@]1(C)Br | 42.9 ± 0.7 |